Calculated reactions, lowest barriers found (electronic energies, gas phase; products apart)

CC(CN=S)OON
* CC(O)CN=S.N=O, reaction energy -24.6 ± 2.1 kcal/mol   barrier 20.4 ± 2.1 kcal/mol
* CC(/C=N/S)OON, reaction energy -15.0 ± 2.1 kcal/mol   barrier 53.9 ± 2.1 kcal/mol

* * *

C=NC(CO)/C(=C\C)NC
* C#N.CC/C(=C\CO)NC, reaction energy 4.0 ± 0.7 kcal/mol   barrier 54.8 ± 0.7 kcal/mol
* C=NC(=C)/C(=C\C)NC.O, reaction energy 10.7 ± 0.7 kcal/mol   barrier 74.5 ± 0.7 kcal/mol
* C=C/C(=C\N=C)NC.CO, reaction energy 22.3 ± 0.7 kcal/mol   barrier 80.2 ± 2.1 kcal/mol